Calculated barriers (electronic energies, gas phase; closed-shell steps only; machine-learned potential, ±0.5 kcal/mol)

# C/C=N/N(C)CC
1. C/[C-]=N/[NH+](C)CC; barrier 53.8 kcal/mol  ([1,3] hydrogen shift)
2. C=C.CC/N=N/C; barrier 57.5 kcal/mol  (loss of ethylene)
3. C/C=N/NC.C=C; barrier 72.5 kcal/mol  (loss of ethylene)

# Br[C@@H]1O[C@@H]2C[C@H]12
1. O=CC/C=C/Br; barrier 41.5 kcal/mol
2. BrCC1C=CO1; barrier 58.9 kcal/mol
3. C1=CC1.O=CBr; barrier 63.9 kcal/mol  (retro-[2+2] cycloaddition)

# CNC1(NC=O)CC1
1. C[NH2+]C1(/N=C\[O-])CC1; barrier 46.5 kcal/mol  ([1,3] hydrogen shift)
2. CNC1(/N=C/O)CC1; barrier 47.3 kcal/mol  ([1,3] hydrogen shift)
3. C=C(COC=N)NC; barrier 71.4 kcal/mol
4. OC1CNC2(CC2)N1; barrier 86.3 kcal/mol

# CC(CCl)P(C)F
1. C=C(C)P(C)F.Cl; barrier 59.4 kcal/mol  (loss of hydrogen chloride)
2. CC(Cl)CP(C)F; barrier 61.6 kcal/mol
3. C=CCCl.CPF; barrier 63.6 kcal/mol
4. CP(F)C(C)(C)Cl; barrier 66.8 kcal/mol
5. CCC(Cl)P(C)F; barrier 69.9 kcal/mol
6. C.C/C(CCl)=P/F; barrier 91.6 kcal/mol  (loss of methane)